Computed reactions, easiest found (gas phase, electronic energies; reactants and products apart; closed-shell steps only)

reactant: C=C(O)[C@@H](Cl)C(=O)[C@H](C)O
product: C[C@H](O)[C@]1(O)CC(=O)[C@H]1Cl
barrier: 42 ± 1 kcal/mol
reaction energy: 3 ± 1 kcal/mol

reactant: C=C(O)[C@@H](Cl)C(=O)[C@H](C)O
product: C[C@@H]1O[C@](C)(O)[C@@H](Cl)C1=O
barrier: 52 ± 1 kcal/mol
reaction energy: -16 ± 1 kcal/mol

reactant: C=C(O)[C@@H](Cl)C(=O)[C@H](C)O
product: CC(=O)[C@@H](Cl)C(=O)[C@H](C)O
barrier: 61 ± 1 kcal/mol
reaction energy: -10 ± 1 kcal/mol

reactant: C=C(O)[C@@H](Cl)C(=O)[C@H](C)O
product: C=C(O)[C@](Cl)(C=O)[C@H](C)O
barrier: 69 ± 1 kcal/mol
reaction energy: 4 ± 1 kcal/mol

reactant: C=C(O)[C@@H](Cl)C(=O)[C@H](C)O
product: C#CO.CC(O)/C(O)=C/Cl
barrier: 85 ± 1 kcal/mol
reaction energy: 58 ± 1 kcal/mol

reactant: C=C/C(S)=C(\S)Br
product: C/C=C(/S)C(=S)Br
barrier: 26 ± 1 kcal/mol
reaction energy: -3 ± 1 kcal/mol

reactant: C=C/C(S)=C(\S)Br
product: C/C=C(\[S-])C(=[SH+])Br
barrier: 42 ± 1 kcal/mol
reaction energy: 31 ± 2 kcal/mol

reactant: C=C/C(S)=C(\S)Br
product: SC1=CCC1(S)Br
barrier: 43 ± 1 kcal/mol
reaction energy: 5 ± 1 kcal/mol

reactant: C=C/C(S)=C(\S)Br
product: C/C=C(\S)C(=S)Br
barrier: 45 ± 1 kcal/mol
reaction energy: -7 ± 1 kcal/mol

reactant: C=C/C(S)=C(\S)Br
product: Br.C=CC(S)=C=S
barrier: 47 ± 1 kcal/mol
reaction energy: 18 ± 1 kcal/mol

reactant: CSC1CN(C)C(S)=N1
product: CSC1CN(C)C(=S)N1
barrier: 28 ± 1 kcal/mol
reaction energy: -16 ± 1 kcal/mol

reactant: CSC1CN(C)C(S)=N1
product: CSC1C[NH+](C)C([S-])=N1
barrier: 37 ± 1 kcal/mol
reaction energy: 12 ± 1 kcal/mol

reactant: CSC1CN(C)C(S)=N1
product: CS.Cn1ccnc1S
barrier: 47 ± 1 kcal/mol
reaction energy: 4 ± 1 kcal/mol

reactant: CSC1CN(C)C(S)=N1
product: C=S.CN1CC=NC1S
barrier: 58 ± 1 kcal/mol
reaction energy: 39 ± 1 kcal/mol

reactant: CSC1CN(C)C(S)=N1
product: CN1C(S)=[N+](C)CC1[S-]
barrier: 69 ± 1 kcal/mol
reaction energy: 20 ± 1 kcal/mol

reactant: CSC1CN(C)C(S)=N1
product: C.CSC1=NC(S)=NC1
barrier: 79 ± 1 kcal/mol
reaction energy: 2 ± 1 kcal/mol

reactant: C[C@@H](CP)[C@](C)(O)CCl
product: CCC(=O)C(C)CP.Cl
barrier: 59 ± 1 kcal/mol
reaction energy: 5 ± 1 kcal/mol

reactant: C[C@@H](CP)[C@](C)(O)CCl
product: C/C(=C\Cl)C(C)CP.O
barrier: 70 ± 1 kcal/mol
reaction energy: 15 ± 1 kcal/mol

reactant: C[C@@H](CP)[C@](C)(O)CCl
product: C=C(CCl)C(C)CP.O
barrier: 74 ± 1 kcal/mol
reaction energy: 17 ± 1 kcal/mol

reactant: C[C@@H](CP)[C@](C)(O)CCl
product: CC(=O)CCl.CCCP
barrier: 90 ± 1 kcal/mol
reaction energy: 14 ± 1 kcal/mol

reactant: C[C@@H](CP)[C@](C)(O)CCl
product: C.CC(CP)C(=O)CCl
barrier: 91 ± 1 kcal/mol
reaction energy: 11 ± 1 kcal/mol

reactant: C[C@@H](CP)[C@](C)(O)CCl
product: CC(=O)C(C)CP.CCl
barrier: 91 ± 1 kcal/mol
reaction energy: 12 ± 1 kcal/mol

reactant: C#COC(C)OC
product: C=C=O.C=COC
barrier: 29 ± 1 kcal/mol
reaction energy: -12 ± 1 kcal/mol

reactant: C#COC(C)OC
product: CC1O[C]CCO1
barrier: 66 ± 1 kcal/mol
reaction energy: 4 ± 1 kcal/mol

reactant: C#COC(C)OC
product: CC=C=O.CC=O
barrier: 71 ± 1 kcal/mol
reaction energy: -29 ± 1 kcal/mol

reactant: CCP1C=C=NSO1
product: C1=POS2=NC12.C=C
barrier: 68 ± 1 kcal/mol
reaction energy: 33 ± 1 kcal/mol

reactant: CC(=O)C(=O)OCN
product: C=N.CC(=O)C(=O)O
barrier: 26 ± 1 kcal/mol
reaction energy: 17 ± 1 kcal/mol

reactant: CC(=O)C(=O)OCN
product: CC1(O)NCOC1=O
barrier: 43 ± 1 kcal/mol
reaction energy: -2 ± 1 kcal/mol

reactant: CC(=O)C(=O)OCN
product: C=C(O)C(=O)OCN
barrier: 73 ± 1 kcal/mol
reaction energy: 4 ± 1 kcal/mol

reactant: CBC(C)C(C)(C)CC
product: C.CB/C(C)=C(\C)CC
barrier: 88 ± 1 kcal/mol
reaction energy: 13 ± 1 kcal/mol

reactant: CBC(C)C(C)(C)CC
product: C.CB/C(C)=C(/C)CC
barrier: 89 ± 1 kcal/mol
reaction energy: 13 ± 1 kcal/mol

reactant: CBC(C)C(C)(C)CC
product: C=C(C)CC.CBCC
barrier: 92 ± 1 kcal/mol
reaction energy: 20 ± 1 kcal/mol

reactant: C/C(Br)=C(\C)OCN
product: C/C(O)=C(\C)Br.C=N
barrier: 41 ± 1 kcal/mol
reaction energy: 12 ± 1 kcal/mol

reactant: C/C(Br)=C(\C)OCN
product: CC(=O)C(C)(Br)CN
barrier: 47 ± 1 kcal/mol
reaction energy: -21 ± 1 kcal/mol

reactant: C/C(Br)=C(\C)OCN
product: C=C=C(C)Br.NCO
barrier: 80 ± 1 kcal/mol
reaction energy: 31 ± 1 kcal/mol

reactant: CC(=N)C1=CCCO1
product: C=C(N)C1=CCCO1
barrier: 67 ± 1 kcal/mol
reaction energy: 5 ± 1 kcal/mol

reactant: CC(=N)C1=CCCO1
product: C/C=C\C(=O)C(C)=N
barrier: 68 ± 1 kcal/mol
reaction energy: 0 ± 1 kcal/mol

reactant: CC(=N)C1=CCCO1
product: CC1=NC12CCCO2
barrier: 72 ± 2 kcal/mol
reaction energy: 21 ± 1 kcal/mol

reactant: CC(=N)C1=CCCO1
product: C.N#CC1=CCCO1
barrier: 107 ± 1 kcal/mol
reaction energy: 11 ± 1 kcal/mol

reactant: C[C@@H]1C[C@@H](CN)N1O
product: CC1CC(CN)[NH+]1[O-]
barrier: 49 ± 1 kcal/mol
reaction energy: 13 ± 1 kcal/mol

reactant: C[C@@H]1C[C@@H](CN)N1O
product: CC1=NC(CN)C1.O
barrier: 62 ± 1 kcal/mol
reaction energy: -24 ± 1 kcal/mol

reactant: C[C@@H]1C[C@@H](CN)N1O
product: CC1CC(CN)=N1.O
barrier: 65 ± 1 kcal/mol
reaction energy: -22 ± 1 kcal/mol

reactant: C[C@@H]1C[C@@H](CN)N1O
product: CC(CCCN)N=O
barrier: 92 ± 1 kcal/mol
reaction energy: 1 ± 1 kcal/mol

reactant: Br[C@]12C[C@H]1C2.FC1C=CN=C1
product: F[C@@H]1CN=C[C@@H]1[C@]12C[C@@]1(Br)C2
barrier: 42 ± 1 kcal/mol
reaction energy: -29 ± 1 kcal/mol